Isomers, calculated energies in kcal/mol (gas phase, no zero-point energy; best shapes found; ±0.6 kcal/mol)

C/C=C/NC(C)=S  0.0
C=C1NCC(C)S1  1.7
C=CCNC(C)=S  4.6
C=NC(=C)SCC  21.2
C=C=NCC(C)S  24.6

N=C1COCO1  0.0
NC1=COCO1  14.4
N=C=COCO  34.3
NC1[C]OCO1  50.7

CB/C(=C/C)C(=O)/C=C/O  0.0
CBC(=C/C)/C(O)=C\C=O  0.2
CB/C(=C/C)C(O)=C=CO  28.1
CB/C(CC)=C(\O)C#CO  30.8
CBC1(CC)C(=O)/C1=C\O  31.5
CBC1(CC)C(O)=C1C=O  39.8

CCC#C/C(Cl)=C/F  0.0
C/C=C(\C#CCl)CF  3.6
CC=C=C=C(Cl)CF  7.5
C/C=C(\F)C1=C(Cl)C1  14.5
C/C=C(/F)C1=C(Cl)C1  15.8
CC=C=C1[C@@H](Cl)[C@H]1F  21.6
C/C=C1C(Cl)=C\1CF  25.4

C=CC(=C)C(=O)C#CC  0.0
CC#CC(=O)C1=C(C)C1  28.7
C=C1CC12C(=O)/C2=C\C  42.2
C=C=C=C(O)C1=C(C)C1  44.7

C=N/C(CC)=N\CN  0.0
CCC1=NCNN1C  3.0
C/C=C1/NCNN1C  16.0
CCC1=[N+](C)[N-]CN1  28.4